Calculated reaction energies (electronic energies, gas phase; reactants and products apart; closed-shell steps only; machine-learned potential, ±3 kJ/mol)

From C[C@H]1C=NC[C@@H](Br)O1
→ Br.CC1C=NC=CO1: ΔE = 70 kJ/mol
→ C=N/C=C/C.O=CBr: ΔE = 96 kJ/mol
→ CC(Br)/C=N\CC=O: ΔE = 28 kJ/mol
→ C=C/C=N\CC(O)Br: ΔE = 35 kJ/mol
→ BrC1C=NC=CO1.C: ΔE = 70 kJ/mol
→ CC(O)/C=N\C=C\Br: ΔE = 67 kJ/mol
From C=C(C)[C@H](N)[C@@H](C)N(N)CN
→ C=C(C)C(N)/C(C)=N/CN.N: ΔE = -68 kJ/mol
→ C=C(C)C=N.CCN(N)CN: ΔE = 57 kJ/mol
From C1OCPO1.O=C=C1CNN2ON12
→ O=CC1(P2COCO2)CNN2ON21: ΔE = -146 kJ/mol
From CC(S)(CO)OCC=O
→ C[C@]1(CO)OC[C@@H](O)S1: ΔE = -53 kJ/mol
→ C[C@]1(CO)OC[C@H](O)S1: ΔE = -50 kJ/mol
→ CC(=S)CO.O=CCO: ΔE = 45 kJ/mol
→ C/C(S)=C/O.O=CCO: ΔE = 41 kJ/mol
→ C=C(S)CO.O=CCO: ΔE = 71 kJ/mol
→ CC(S)(CO)O/C=C/O: ΔE = 39 kJ/mol
→ CC(=S)OCC=O.CO: ΔE = 50 kJ/mol
→ C=C=O.CC(O)(S)CO: ΔE = 37 kJ/mol
→ C.O=CCOC(=S)CO: ΔE = 33 kJ/mol